Calculated barriers (gas phase, electronic energies; relative to the pair in contact; from a machine-learned potential, ±0.5 kcal/mol)

CO.[C-]#CCC1=CC1

| product | barrier (kcal/mol) | kind |
|---|---|---|
| CO/C=[C-]/CC1=CC1 | 29 | addition |